Lowest calculated barriers found (gas phase, electronic energies; relative to separate molecules; ±4 kJ/mol)

**FC1=CC=CC1.O=c1[nH]c(F)no1**

| product | barrier (kJ/mol) | reaction energy (kJ/mol) |
|---|---|---|
| O=c1onc(F)n1C1(F)C=CCC1 | 116 | -94 |
| Fc1noc(O[C@H]2C=CC[C@@H]2F)n1 | 132 | -41 |
| FC1=CCC(Oc2nc(F)no2)C1 | 138 | -44 |
| O=C1N[C@](F)([C@H]2C=CC(F)=C2)NO1 | 139 | -76 |
| O=c1onc(F)n1[C@H]1C=C[C@H](F)C1 | 157 | -86 |
| FC1=NO[C@]2(N1)O[C@@H]1C=C[C@@]2(F)C1 | 163 | 41 |


**C=C(F)OC(N=N)=C(C)C**

| product | barrier (kJ/mol) | reaction energy (kJ/mol) |
|---|---|---|
| C=C(F)O/C(=N/N)C(=C)C | 119 | -18 |
| C=C(F)OC1=NNC1(C)C | 168 | 18 |
| C=C(C)[C@]1(N=N)O[C@@]1(C)F | 222 | 12 |
| CC(C)(C#[N+][NH-])CC(=O)F | 223 | -48 |
| CC1=C(N=N)OC(C)(F)C1 | 369 | -110 |